Calculated relative energies of isomers, kcal/mol (electronic energies, gas phase; best shapes found; ±0.6 kcal/mol)

| isomer | energy |
|---|---|
| CC/C(C)=C(\C)CNN | 0 |
| CC[C@@H](C)[C@]1(C)CNN1 | 5 |
| CC[C@@H](C)[C@]1(C)CN1N | 8 |

| isomer | energy |
|---|---|
| N/C(=C/C(=O)F)C(=O)[O-] | 0 |
| NC1=CC(=O)OC1([O-])F | 3 |
| NC1(F)C=C([O-])OC1=O | 7 |

| isomer | energy |
|---|---|
| C[C@@H](CCl)[C@@H](/C=N/O)CO | 0 |
| C[C@@H](CCl)[C@@H](/C=[NH+]/[O-])CO | 12 |
| C[C@@H](CCl)[C@@H]1CO[C@@H]1NO | 19 |

| isomer | energy |
|---|---|
| COC(=O)C(=O)CC(=O)C(=O)OC | 0 |
| COC(=O)C(=O)/C=C(/O)C(=O)OC | 4 |
| COC(=O)C1=CC(=O)C(O)(OC)O1 | 9 |

| isomer | energy |
|---|---|
| CC1=NC(C=N)SC1 | 0 |
| CC1=CSC(N)C=N1 | 2 |
| C=C1CSC(C=N)N1 | 10 |
| CC(C=S)/N=C\C=N | 28 |
| C/C(CS)=N/C=C=N | 30 |

| isomer | energy |
|---|---|
| C#C[C@@H]1CC(=O)[C@H]1C | 0 |
| C#C[C@@H]1C=C(O)[C@H]1C | 14 |
| C=C1OC=C=CC1C | 25 |
| C/C=C1\CC=C=CO1 | 26 |